Loss of methanol, calculated reaction energy and barrier (gas phase, electronic energies; products apart; closed-shell steps only)

reaction energy, barrier in kcal/mol
COC1CCC1 | C1=CCC1.CO | +23.3 ± 0.2 | 75.3 ± 0.2
COC(C)(O)/C=C/NO | CC(=O)/C=C/NO.CO | +6.0 ± 0.6 | 43.6 ± 0.6
CO[C@@H]1C[C@](C)(C[SiH2]O)N1 | CC1(C[SiH2]O)CC=N1.CO | +20.3 ± 0.7 | 66.2 ± 0.7
COC(=O)[C@@H]1CC[C@H]1CO | CO.O=C=C1CCC1CO | +46.5 ± 0.4 | 81.5 ± 0.4
CO[C@@]1(C)CCS[C@H]1C(=O)F | C=C1CCSC1C(=O)F.CO | +19.3 ± 0.8 | 71.8 ± 0.8
COC(C)(O)/C=C/NO | C=C(O)/C=C/NO.CO | +18.1 ± 0.6 | 67.8 ± 0.6
CCN(OC)C(=O)CCF | C/C=N\C(=O)CCF.CO | -13.2 ± 0.7 | 81.7 ± 0.7
CCC(O)(OC)C(O)O | C/C=C(/O)C(O)O.CO | +23.8 ± 0.4 | 72.9 ± 0.4
COC(O)CP | CO.O=CCP | +13.6 ± 0.4 | 46.5 ± 0.4
COC(O)CP | CO.O/C=C/P | +20.6 ± 0.4 | 67.3 ± 0.4